Calculated reactions, lowest barriers found (gas phase, no zero-point energy; closed-shell steps only; from a machine-learned potential, ±0.7 kcal/mol)

reaction, barrier, reaction energy (kcal/mol)
C/C=C/[C@@]1(C)C[SiH2][C@H](N)O1>>C/C=C/C(C)(O)C[SiH2]C=N  56.4  7.7
C/C=C/[C@@]1(C)C[SiH2][C@H](N)O1>>C/C=C/[C@@]1(C)C[SiH-][C@H]([NH3+])O1  56.9  46.5
C/C=C/[C@@]1(C)C[SiH2][C@H](N)O1>>CC/C=C(\C)C[SiH2]C(N)=O  65.5  -18.6
C/C=C/[C@@]1(C)C[SiH2][C@H](N)O1>>C[C@@H]1C[C@@]2(C)C[Si@@H]1[C@H](N)O2  100.0  -13.2